Computed reactions, easiest found (electronic energies, gas phase; relative to the pair in contact; products in contact; closed-shell steps only)

Start: COC(=O)C#N.O=[N+]=O
→ COC(=O)C#[N+][O-].N#[O+]: energy change 11.6 ± 0.6 kcal/mol, activation energy 47.0 ± 0.6 kcal/mol  (substitution at oxygen)
→ CO[N+](=O)OC(=O)C#N: energy change 34.0 ± 0.6 kcal/mol, activation energy 73.5 ± 0.7 kcal/mol

Start: N#CCCl.[N-]=[N+]=[N-]
→ N#CCN=[N+]=[N-].[Cl-]: energy change -12.8 ± 0.5 kcal/mol, activation energy 14.8 ± 0.5 kcal/mol  (substitution at carbon)
→ ClCc1nn[n-]n1: energy change -23.1 ± 0.6 kcal/mol, activation energy 27.1 ± 0.5 kcal/mol  ([3+2] cycloaddition)
→ [C-]#N.[N-]=[N+]=NCCl: energy change 20.6 ± 0.5 kcal/mol, activation energy 52.3 ± 0.5 kcal/mol  (substitution at carbon)

Start: CC#[O+].CC(=O)CC#N
→ CC(=O)C=C=NC(C)=[OH+]: energy change 10.6 ± 0.6 kcal/mol, activation energy 45.8 ± 0.6 kcal/mol  (addition)
→ CC(=O)N=C=CC(C)=[OH+]: energy change -4.0 ± 0.6 kcal/mol, activation energy 51.7 ± 0.6 kcal/mol  (addition)
→ CC(=O)/N=C/CC1=[O+]C1: energy change 49.0 ± 0.6 kcal/mol, activation energy 73.8 ± 0.6 kcal/mol
→ CC(=O)C=C=[NH+]C(C)=O: energy change 16.6 ± 0.6 kcal/mol, activation energy 86.4 ± 0.7 kcal/mol  (addition)
→ CC(=[OH+])N1[C]CC(=O)C1: energy change 39.1 ± 0.6 kcal/mol, activation energy 87.2 ± 0.6 kcal/mol

Start: C#N.O=[N+]=O
→ C#[N+][O-].N#[O+]: energy change 13.4 ± 0.4 kcal/mol, activation energy 51.1 ± 0.4 kcal/mol  (substitution at oxygen)

Start: C=C[O-].N#COC(F)(F)F
→ C=COC(F)(F)F.N#C[O-]: energy change -46.8 ± 0.7 kcal/mol, activation energy 14.9 ± 0.7 kcal/mol  (substitution at carbon)

Start: N#Cc1ccc(C(F)(F)F)cc1.[Br-]
→ N#C[C-]1C=CC(F)(C(F)(F)Br)C=C1: energy change 40.6 ± 0.9 kcal/mol, activation energy 45.0 ± 0.9 kcal/mol

Start: C#N.CC(=O)[O-]
→ CC(=O)O.[C-]#N: energy change -0.8 ± 0.4 kcal/mol, activation energy 1.0 ± 0.4 kcal/mol  (hydrogen transfer between molecules)

Start: CC#[O+].N#Cc1ccco1
→ CC(=O)[N+]#Cc1ccco1: energy change -0.1 ± 0.7 kcal/mol, activation energy 1.2 ± 0.7 kcal/mol  (addition)
→ CC(=O)N=C=C1C=CC=[O+]1: energy change -0.1 ± 0.7 kcal/mol, activation energy 1.3 ± 0.7 kcal/mol  (addition)
→ C=C=O.N#CC1=[O+]C=CC1: energy change 43.7 ± 0.7 kcal/mol, activation energy 47.4 ± 0.7 kcal/mol  (hydrogen transfer between molecules)

Start: N#CCCl.[CH2-]C#N
→ N#CCCC#N.[Cl-]: energy change -59.0 ± 0.5 kcal/mol, activation energy 4.5 ± 0.5 kcal/mol  (substitution at carbon)
→ CC#N.N#C[CH-]Cl: energy change -8.1 ± 0.5 kcal/mol, activation energy 5.1 ± 0.5 kcal/mol  (hydrogen transfer between molecules)
→ N#CC/N=[C-]\CCl: energy change 30.0 ± 0.5 kcal/mol, activation energy 33.2 ± 0.5 kcal/mol  (addition)

Start: N#CCCl.O=[N+]=O
→ N#[O+].[O-][N+]#CCCl: energy change 11.4 ± 0.5 kcal/mol, activation energy 45.2 ± 0.5 kcal/mol  (substitution at oxygen)
→ O=[N+]1N=C(Cl)CO1: energy change -4.9 ± 0.5 kcal/mol, activation energy 53.9 ± 0.5 kcal/mol
→ N#C[CH+]Cl.O=[NH+][O-]: energy change 43.4 ± 0.5 kcal/mol, activation energy 56.2 ± 0.6 kcal/mol  (hydrogen transfer between molecules)
→ O=[N+](O)N=C=CCl: energy change 33.9 ± 0.5 kcal/mol, activation energy 57.9 ± 0.6 kcal/mol  (addition)
→ N#CCO[N+](=O)Cl: energy change 30.4 ± 0.5 kcal/mol, activation energy 66.9 ± 0.5 kcal/mol

Start: CC(C)(C)C#N.[Br-]
→ CC(C)(C)Br.[C-]#N: energy change 39.9 ± 0.6 kcal/mol, activation energy 66.0 ± 0.5 kcal/mol  (substitution at carbon)
→ CBr.C[C-](C)C#N: energy change 70.2 ± 0.6 kcal/mol, activation energy 92.1 ± 2.1 kcal/mol  (substitution at carbon)

Start: N#CC(N)=O.[C-]#N
→ C#N.N#CC(=N)[O-]: energy change -2.4 ± 0.5 kcal/mol, activation energy 2.0 ± 0.5 kcal/mol  (hydrogen transfer between molecules)
→ N#CN=C=C(N)[O-]: energy change 30.4 ± 0.6 kcal/mol, activation energy 48.4 ± 0.5 kcal/mol  (addition)